Lowest calculated barriers found (gas phase, no zero-point energy; products apart; machine-learned potential)

# C#CC1(C=O)C(=C)C1=S

| product | barrier (kcal/mol) | reaction energy (kcal/mol) | kind |
|---|---|---|---|
| C#CC1=COC(=S)C1=C | 7.1 ± 0.6 | -47.5 ± 0.6 | [1,3] shift of a group |
| C#C/C(=C\[O-])C(=C)C#[S+] | 8.6 ± 0.6 | +8.2 ± 2.1 | ring opening |
| C#C/C(C=O)=C1\SC1=C | 21.9 ± 0.7 | -19.4 ± 0.6 | [1,3] shift of a group |
| C#C/C(C=O)=C1/SC1=C | 24.2 ± 2.1 | -18.6 ± 0.6 | [1,3] shift of a group |
| C#CC(=S)C(=C=C)C=O | 39.1 ± 0.7 | -16.3 ± 0.6 |  |

# CN[C@](F)(SN=O)[C@@H](C)O

| product | barrier (kcal/mol) | reaction energy (kcal/mol) | kind |
|---|---|---|---|
| C/N=C(/F)C(C)O.ON=S | 28.5 ± 0.7 | +21.4 ± 0.7 |  |
| CN[C@](F)(S)[C@@H](C)ON=O | 38.3 ± 0.7 | +6.7 ± 0.7 |  |
| CN/C(F)=C(/C)O.ON=S | 40.7 ± 0.7 | +23.4 ± 0.7 |  |
| CN[C@](O)(F)[C@H](C)SN=O | 60.8 ± 0.7 | -11.1 ± 0.7 |  |
| CN[C@]1(F)SN(O)O[C@@H]1C | 64.5 ± 0.7 | +23.5 ± 0.7 |  |

# CCOC1=C=CC=N1

| product | barrier (kcal/mol) | reaction energy (kcal/mol) | kind |
|---|---|---|---|
| C1=CC2CCOC2=N1 | 10.1 ± 2.1 | -72.7 ± 2.1 |  |
| C=C.O=C1C=CC=N1 | 25.8 ± 2.1 | -50.0 ± 2.1 | loss of ethylene |
| CCOC1=NCC#C1 | 60.1 ± 2.1 | +15.5 ± 2.1 | [1,5] hydrogen shift |
| CCOC1=NC=C=C1 | 60.9 ± 2.2 | -3.2 ± 2.1 | [1,5] hydrogen shift |
| C1#CN=CC1.CC=O | 91.5 ± 2.1 | +41.2 ± 2.1 | loss of acetaldehyde |